Calculated relative energies of isomers, kcal/mol (gas phase, no zero-point energy; best shapes found; machine-learned potential)

isomer,energy
N=S1OCCO/C1=C/F,0.0
FCC12OCCON1S2,5.9 ± 0.6
F/C=C1/OCCONS1,7.8 ± 0.6
C=CONS/C(O)=C\F,13.5 ± 0.6
C=CO/C(=C/F)SNO,18.4 ± 0.6

---

isomer,energy
O=NC(=C=S)C1=C(Br)C1,0.0
[S+]#CC1=C=C(Br)CO[N-]1,11.7 ± 2.1
[S+]#CC1=C2CC2(Br)O[N-]1,24.4 ± 2.1

---

isomer,energy
C=C1CCC(Cl)C1(N)N,0.0
NC1(N)CCC/C1=C/Cl,2.4 ± 0.6
C=CC(N)(N)C(=C)CCl,23.0 ± 0.6
C=C(CCl)[C@@]1(N)N[C@H]1C,28.0 ± 0.6

---

isomer,energy
OC1C[SiH2]C(=S)N1S,0.0
O=CC[SiH2]/C(S)=N/S,11.0 ± 0.6
O/C=C\[SiH2]C(=S)NS,13.2 ± 0.6
OC1C[SiH]=C(S)N1S,35.2 ± 0.6
SN1[C@@H]2C[SiH2][C@@]1(S)O2,37.5 ± 0.6

---

isomer,energy
COC1=C(C)CB(C)C1,0.0
C/[O+]=C1\C[BH-](C)C=C1C,24.1 ± 0.6
C=BC/C(C)=C(\C)OC,45.9 ± 0.6

---

isomer,energy
C/C(CS)=N/C(=O)C=S,0.0
CC1(/N=C(\O)C=S)CS1,5.7 ± 0.6
CC(=C/S)/N=C(\O)C=S,7.1 ± 0.6